Isomers by computed energy, kcal/mol (gas phase, electronic energies; best shapes found; machine-learned potential, ±0.6 kcal/mol)

| isomer | energy |
|---|---|
| C/C(C(=O)O)=[N+](\C)[S-] | 0.0 |
| C=C(C(=O)O)N(C)S | 4.9 |
| C/C(C(=O)[O-])=[N+](/C)S | 19.3 |
| C=C1N(C)SC1(O)O | 28.7 |
| CN1SCC1=C(O)O | 33.0 |
| CN(S)C1=C(O)OC1 | 49.0 |

| isomer | energy |
|---|---|
| CNC(=S)C(C)(N)Cl | 0.0 |
| CSC(=N)C(C)(N)Cl | 5.1 |
| C/N=C(\S)C(C)(N)Cl | 12.6 |

| isomer | energy |
|---|---|
| CS/C(N)=C\C(N)=O | 0.0 |
| CSC(N)=C=C(N)O | 36.2 |
| CSC([NH3+])=C=C([NH-])O | 70.6 |

| isomer | energy |
|---|---|
| N[C@H]1COC(=O)[C@H]1C(=O)O | 0.0 |
| O=C(O)[C@@H]1C(=O)N[C@H]1CO | 13.9 |
| O=C(/C=C(/[O-])O)/[NH+]=C\CO | 37.1 |

| isomer | energy |
|---|---|
| C=C(C)C(C)N=C=O | 0.0 |
| C=C(C)C1CC(=O)N1 | 7.4 |
| C=C1NC=C(C)CO1 | 19.3 |
| C=C(C)C1CC(O)=N1 | 22.9 |
| C=C(C)C(N)C=C=O | 24.9 |
| CC1(C)C2CC(=O)N21 | 27.2 |

| isomer | energy |
|---|---|
| O=C=NCCC1CC1 | 0.0 |
| O=C1NCC1C1CC1 | 7.6 |
| OC1=NCC1C1CC1 | 24.0 |
| NCC(=C=O)C1CC1 | 24.6 |
| O=CN1CC1C1CC1 | 28.5 |
| OC1=C(C2CC2)CN1 | 39.4 |
| C=[NH+]/C([O-])=C/C1CC1 | 42.4 |

| isomer | energy |
|---|---|
| C[C@@H](F)[C@@]1(C)CC(=O)C(Cl)=N1 | 0.0 |
| C[C@@]12C[C@@](O)(C[C@H]1F)C(Cl)=N2 | 3.2 |
| C[C@@H](F)[C@@]1(C)C=C(O)C(Cl)=N1 | 6.1 |

| isomer | energy |
|---|---|
| O=C1NC([SiH3])C=[N+]([O-])O1 | 0.0 |
| O=C1N[C@@H]([SiH3])[C@H]1[N+](=O)[O-] | 3.2 |
| O=C=NC([SiH3])/C=[N+](/[O-])O | 6.5 |
| O=C1NC([SiH3])/C1=[N+](\[O-])O | 16.2 |

| isomer | energy |
|---|---|
| CCC=C=C(Br)NC(=O)O | 0.0 |
| CCC(C#CBr)NC(=O)O | 4.9 |
| CCC=C=C(Br)C(=O)ON | 47.5 |
| CCC=C=C(Br)/C(O)=[NH+]/[O-] | 56.5 |
| CCC=C=C(Br)C1(O)NO1 | 68.7 |

| isomer | energy |
|---|---|
| CC1CC(=O)NC1(C)C | 0.0 |
| CC(N=C=O)C(C)(C)C | 13.0 |
| CC(C)(C)C1CC(=O)N1 | 20.8 |